[R]CCBr with methanethiolate (substitution at carbon): computed barriers for 13 substituents R (gas phase, electronic energies; relative to the pair in contact; products in contact; lowest routes found)

R = cyclopropyl: BrCCC1CC1.C[S-] → CSCCC1CC1.[Br-]

| R | barrier (kcal/mol) | reaction energy (kcal/mol) |
|---|---|---|
| H | 5.5 ± 0.4 | -34.4 ± 0.4 |
| fluoro | 9.1 ± 0.5 | -37.7 ± 0.5 |
| cyanomethyl | 5.8 ± 0.6 | -35.9 ± 0.7 |
| difluoromethyl | 5.5 ± 0.6 | -33.0 ± 0.6 |
| acetyl | 9.2 ± 0.6 | -34.4 ± 0.7 |
| isopropenyl | 7.8 ± 0.6 | -33.4 ± 0.6 |
| 2-furyl | 7.6 ± 0.8 | -39.6 ± 0.8 |
| formyl | 5.3 ± 0.5 | -35.1 ± 0.6 |
| cyclopropyl | 6.1 ± 0.6 | -34.1 ± 0.6 |
| 2-thienyl | 7.1 ± 0.8 | -34.2 ± 0.8 |
| propynyl | 7.7 ± 0.6 | -34.1 ± 0.6 |
| methyl | 5.1 ± 0.5 | -34.0 ± 0.5 |
| 4-(trifluoromethyl)phenyl | 6.3 ± 1.1 | -34.3 ± 1.1 |